Lowest calculated barriers found (electronic energies, gas phase; reactants and products apart; closed-shell steps only)

CC(F)C(F)=S
1. C/C(F)=C(\F)S; activation energy 252 ± 2 kJ/mol   reaction energy 38 ± 2 kJ/mol
2. CC1SC1(F)F; activation energy 255 ± 2 kJ/mol   reaction energy 10 ± 2 kJ/mol
3. C=CC(F)=S.F; activation energy 265 ± 2 kJ/mol   reaction energy 41 ± 2 kJ/mol
4. C/C(F)=C(/F)S; activation energy 271 ± 2 kJ/mol   reaction energy 36 ± 2 kJ/mol
5. C/C=C(\F)SF; activation energy 287 ± 2 kJ/mol   reaction energy 80 ± 2 kJ/mol
6. CC(F)=C=S.F; activation energy 287 ± 2 kJ/mol   reaction energy 112 ± 2 kJ/mol
7. FCCC(F)=S; activation energy 395 ± 2 kJ/mol   reaction energy 3 ± 2 kJ/mol
CSC(O)C(=N)Cl
1. CSC(O)C#N.Cl; activation energy 185 ± 2 kJ/mol   reaction energy 39 ± 2 kJ/mol
2. C=S.N/C(Cl)=C\O; activation energy 190 ± 2 kJ/mol   reaction energy 135 ± 2 kJ/mol
3. CS.N=C(Cl)C=O; activation energy 218 ± 2 kJ/mol   reaction energy 77 ± 2 kJ/mol
4. CSC1OC1=N.Cl; activation energy 227 ± 2 kJ/mol   reaction energy 143 ± 2 kJ/mol
Cc1cc(C)on1.FC1C[SiH2]1
1. CC1=C[C@@]2(C)[C@@H](F)C[SiH2]N2O1; activation energy 116 ± 3 kJ/mol   reaction energy -163 ± 3 kJ/mol
2. CC1=NO[C@@]2(C)[SiH2]C[C@@H](F)[C@@H]12; activation energy 227 ± 4 kJ/mol   reaction energy -165 ± 3 kJ/mol
CNCC(=S)CCl
1. C=C(S)CCl.C=N; activation energy 180 ± 2 kJ/mol   reaction energy 72 ± 2 kJ/mol
2. CNC/C(S)=C\Cl; activation energy 239 ± 2 kJ/mol   reaction energy 3 ± 2 kJ/mol
3. C=NCC(S)CCl; activation energy 254 ± 2 kJ/mol   reaction energy -22 ± 2 kJ/mol
4. CN1CC(CCl)S1; activation energy 281 ± 9 kJ/mol   reaction energy 40 ± 2 kJ/mol
NOC1CCNC(=O)O1
1. O=CCCNC(=O)[NH2+][O-]; activation energy 175 ± 3 kJ/mol   reaction energy 115 ± 3 kJ/mol
2. NOC1CCN=C(O)O1; activation energy 217 ± 3 kJ/mol   reaction energy 58 ± 3 kJ/mol
3. NOC(=O)NCCC=O; activation energy 231 ± 3 kJ/mol   reaction energy 12 ± 3 kJ/mol
4. NO/C=C/CNC(=O)O; activation energy 279 ± 3 kJ/mol   reaction energy 47 ± 3 kJ/mol
5. O[C@@]12NCC[C@@H](ON1)O2; activation energy 305 ± 3 kJ/mol   reaction energy 61 ± 3 kJ/mol
6. NO.O=C1NCC=CO1; activation energy 312 ± 3 kJ/mol   reaction energy 99 ± 3 kJ/mol
7. NOC(O)CCN=C=O; activation energy 321 ± 3 kJ/mol   reaction energy 51 ± 3 kJ/mol
8. NOC(=O)CCNC=O; activation energy 329 ± 3 kJ/mol   reaction energy -8 ± 3 kJ/mol
O=CCCC(O)(O)O
1. O.O=CCCC(=O)O; activation energy 165 ± 1 kJ/mol   reaction energy -2 ± 1 kJ/mol
2. OC1CCC(O)(O)O1; activation energy 181 ± 1 kJ/mol   reaction energy -15 ± 1 kJ/mol
3. O=C1CCC(O)(O)O1.[H][H]; activation energy 305 ± 1 kJ/mol   reaction energy 36 ± 1 kJ/mol
4. O/C=C/CC(O)(O)O; activation energy 306 ± 2 kJ/mol   reaction energy 42 ± 1 kJ/mol
5. O/C=C\CC(O)(O)O; activation energy 321 ± 1 kJ/mol   reaction energy 30 ± 1 kJ/mol
6. CCC=O.O=C(O)O; activation energy 352 ± 1 kJ/mol   reaction energy -8 ± 1 kJ/mol
7. CCC(O)(O)OC=O; activation energy 362 ± 1 kJ/mol   reaction energy -30 ± 1 kJ/mol
C/C(F)=C/C(=N)C(=O)F
1. CC1(F)C=C(C(=O)F)N1; activation energy 255 ± 3 kJ/mol   reaction energy 61 ± 3 kJ/mol
2. C/C(F)=C/C(=N)F.[C-]#[O+]; activation energy 281 ± 3 kJ/mol   reaction energy 30 ± 3 kJ/mol
3. C=C(F)/C=C(\N)C(=O)F; activation energy 301 ± 3 kJ/mol   reaction energy -19 ± 3 kJ/mol
4. C=C=CC(=N)C(=O)F.F; activation energy 304 ± 3 kJ/mol   reaction energy 119 ± 3 kJ/mol
5. N=C(C(=O)F)[C@@H]1C[C@@H]1F; activation energy 324 ± 9 kJ/mol   reaction energy 57 ± 3 kJ/mol
6. C/C(F)=C/C1=NC1(O)F; activation energy 409 ± 3 kJ/mol   reaction energy 140 ± 3 kJ/mol
7. C[C@@]1(F)C=C2N[C@]2(F)O1; activation energy 454 ± 3 kJ/mol   reaction energy 319 ± 3 kJ/mol
CO[C@@H](C)[C@@](C)(N)[C@H](C)C=O
1. C/C=C\O.COC(C)C(C)=N; activation energy 178 ± 3 kJ/mol   reaction energy 95 ± 3 kJ/mol